Easiest reactions found, calculated (gas phase, electronic energies; products apart; machine-learned potential)

Start: C/C=N/CN1N=C1C(=O)O

| product | barrier (kcal/mol) | reaction energy (kcal/mol) |
|---|---|---|
| CC1NCN2N=C2C(=O)O1 | 23.3 ± 0.7 | 0.0 ± 0.7 |
| C/C=N/CN=C=NC(=O)O | 31.1 ± 2.1 | -53.7 ± 0.7 |
| C=NC(C)N1N=C1C(=O)O | 31.8 ± 0.7 | 5.1 ± 0.7 |
| C=NC(C)C1(C(=O)O)N=N1 | 38.8 ± 0.7 | -21.0 ± 0.7 |
| C[C@@H]1N=CN2[C@@H](C(=O)O)N12 | 56.4 ± 0.7 | -27.9 ± 0.7 |
| C/C=N/CN1C=N1.O=C=O | 71.7 ± 0.7 | -4.5 ± 0.7 |
| C=CNCN1N=C1C(=O)O | 72.3 ± 0.7 | 6.7 ± 0.7 |


Start: C=CO[C@@H](/C=C/[C@@H]1CO1)C1CCC1

| product | barrier (kcal/mol) | reaction energy (kcal/mol) |
|---|---|---|
| O=CC[C@H](/C=C/C1CCC1)[C@@H]1CO1 | 33.4 ± 0.5 | -15.3 ± 0.5 |


Start: C=COC/C=C\C=O

| product | barrier (kcal/mol) | reaction energy (kcal/mol) |
|---|---|---|
| C=CC(C=O)CC=O | 30.3 ± 0.3 | -18.3 ± 0.3 |
| C=CO/C=C/C=C\O | 31.0 ± 0.3 | 2.0 ± 0.3 |
| C=C=O.C=CCC=O | 52.7 ± 0.3 | 4.7 ± 0.3 |
| C=C=CC=O.CC=O | 54.8 ± 0.3 | 12.4 ± 0.3 |
| C=COCC=C=CO | 73.7 ± 0.3 | 21.3 ± 0.3 |